Calculated reaction energies (electronic energies, gas phase; relative to separate molecules; ±0.09 eV)

Start: ONCN=S.O[C@@H]1C[C@@H]2ON12
→ ONC[NH+]([S-])OC1CC2ON21: energy change +0.63 eV